Calculated reactions, lowest barriers found (gas phase, electronic energies; relative to separate molecules; from a machine-learned potential, ±0.4 kcal/mol)

product, barrier, reaction energy (kcal/mol)

Start: B/C=C(\C)F.N=CC1(O)CO1
B[C@@H](C(=C)F)[C@H](N)[C@@]1(O)CO1	27.1	-7.0  (addition)
BC[C@@](C)(F)O[C@@]1(C=N)CO1	42.7	-13.8  (addition)

* * *

Start: C/C=C1\OCCCCC1O
C=CCCC(O)C(=O)CC	48.4	-4.2
CC[C@@]12OCCCC[C@@H]1O2	58.8	5.4
C/C=C\OCCCCC=O	84.4	9.6
CC=C=C(O)CCCCO	85.2	24.1
C/C=C(/C=O)OCCCC	92.1	6.7

* * *

Start: C=NC1C=N1.[SiH-]=[NH+]C=C=S
[SiH-]=[NH+]C#CSCNC1C=N1	23.2	-9.6  (addition)